Easiest reactions found, calculated (gas phase, no zero-point energy; closed-shell steps only; from a machine-learned potential, ±0.8 kcal/mol)

{
  "reactant": "COC(=O)c1ccc(N)cc1",
  "reactions_kcal_mol": [
    {
      "product": "COC(=O)C1=CCC(=N)C=C1",
      "barrier": 80.8,
      "reaction_energy": 28.8,
      "type": "hydrogen shift"
    },
    {
      "product": "COC(=O)C1=CCC(N)=C=C1",
      "barrier": 108.1,
      "reaction_energy": 73.2
    }
  ]
}